Calculated relative energies of isomers, kcal/mol (gas phase, no zero-point energy; best shapes found; ±0.6 kcal/mol)

O=C1C[NH2+][B-](O)(O)O1  0.0
O=C(O)CNB(O)O  2.9
OB1NCC(O)(O)O1  13.8
OB(O)NC=C(O)O  28.4
OB(O)N1CC1(O)O  44.3